[R]C=C=C with methaniminium (addition): computed barriers against R (gas phase, electronic energies; relative to the pair in contact; lowest routes found; ±0.5 kcal/mol)

R = fluoro: C=C=CF.C=[NH2+] → C=[NH+]C(=C)CF

| R | barrier (kcal/mol) | reaction energy (kcal/mol) |
|---|---|---|
| H | 26.9 | -38.8 |
| chloromethyl | 31.1 | -38.9 |
| fluoro | 40.9 | -35.5 |
| 2-hydroxyethyl | 29.5 | -37.5 |
| cyanomethyl | 28.8 | -43.3 |